Calculated relative energies of isomers, kcal/mol (gas phase, electronic energies; best shapes found; ±0.6 kcal/mol)

| isomer | energy |
|---|---|
| CO/C([O-])=N/C=C\O | 0.0 |
| CO/C([O-])=N/CC=O | 0.9 |
| COC1([O-])N=CCO1 | 21.7 |
| [CH2-][OH+]/C([O-])=N/CC=O | 72.9 |

| isomer | energy |
|---|---|
| C=C1C=C(O)[BH2-][OH+]1 | 0.0 |
| B/C(O)=C\C(=C)O | 11.3 |
| BC(=O)CC(=C)O | 11.5 |

| isomer | energy |
|---|---|
| C=C[C@@H]1CC[C@@](C)(O)C1 | 0.0 |
| C[C@@H](O)C[C@H]1C=CCC1 | 0.9 |
| C=C[C@@H]1CCO[C@H](C)C1 | 4.5 |
| C=CC(C=C)CC(C)O | 20.7 |

| isomer | energy |
|---|---|
| CC(=S)N=C=CCO | 0.0 |
| OC/C=C1/CC(S)=N1 | 0.5 |
| C=C(S)N=C=CCO | 7.3 |
| C/C(S)=N/[C]/C=C/O | 21.6 |
| C=C([S-])[NH+]=C=CCO | 30.4 |